Computed reactions, easiest found (electronic energies, gas phase; machine-learned potential, ±0.8 kcal/mol)

From C=C(N)C(=S)C(=O)C1=NCC1

| product | barrier (kcal/mol) | reaction energy (kcal/mol) |
|---|---|---|
| C=NC(=C)C(=O)C(=S)C(=C)N | 34.8 | -2.8 |
| N=C1CC2(CCN2)C(=O)C1=S | 41.0 | -9.4 |
| NC12CC34CCN3[S+]1C2=C4[O-] | 69.0 | 47.6 |